Calculated reactions (electronic energies, gas phase; relative to separate molecules; closed-shell steps only; machine-learned potential)

Reactant: C=C(C)C(Br)=C=O
Product: CC1=C(Br)C(=O)C1
Barrier: 1.04 ± 0.02 eV

Reactant: C=C(C)C(Br)=C=O
Product: C=C1CC1(Br)C=O
Barrier: 2.48 ± 0.09 eV

Reactant: C=C(C)C(Br)=C=O
Product: CC(=C=C=O)CBr
Barrier: 2.60 ± 0.09 eV

Reactant: C=C(C)C(Br)=C=O
Product: C=C1CC(O)=C1Br
Barrier: 3.65 ± 0.02 eV

---

Reactant: N=c1cc(C(O)(O)F)[nH]o1
Product: F.N=c1cc(C(=O)O)[nH]o1
Barrier: 1.44 ± 0.03 eV

Reactant: N=c1cc(C(O)(O)F)[nH]o1
Product: N=c1cc(C(=O)F)[nH]o1.O
Barrier: 1.99 ± 0.03 eV

Reactant: N=c1cc(C(O)(O)F)[nH]o1
Product: N=c1cc[nH]o1.O=C(O)F
Barrier: 2.27 ± 0.03 eV

Reactant: N=c1cc(C(O)(O)F)[nH]o1
Product: Nc1cc(C(O)(O)F)no1
Barrier: 3.95 ± 0.03 eV

---

Reactant: C=Cc1ccno1.CCCP
Product: C/C=C1/ON=CC1PCCC
Barrier: 1.56 ± 0.09 eV

Reactant: C=Cc1ccno1.CCCP
Product: CCCPC(C)c1ccno1
Barrier: 1.66 ± 0.09 eV

Reactant: C=Cc1ccno1.CCCP
Product: C=C[C@]1([C@H](P)CC)C=CNO1
Barrier: 3.12 ± 0.03 eV

---

Reactant: NCC(=O)C1CC1
Product: NCC1=CCCO1
Barrier: 2.58 ± 0.02 eV

Reactant: NCC(=O)C1CC1
Product: OC1(C2CC2)CN1
Barrier: 2.78 ± 0.02 eV

Reactant: NCC(=O)C1CC1
Product: N/C=C(/O)C1CC1
Barrier: 2.99 ± 0.02 eV

Reactant: NCC(=O)C1CC1
Product: NC[C@]1(O)[C@H]2C[C@H]21
Barrier: 3.14 ± 0.02 eV

---

Reactant: O=C(O)C1CC1
Product: OC1=CCCO1
Barrier: 2.77 ± 0.09 eV

Reactant: O=C(O)C1CC1
Product: C/C=C/C(=O)O
Barrier: 2.78 ± 0.09 eV

Reactant: O=C(O)C1CC1
Product: CCC1OC1=O
Barrier: 2.81 ± 0.01 eV

Reactant: O=C(O)C1CC1
Product: C=CC=C(O)O
Barrier: 3.22 ± 0.09 eV

Reactant: O=C(O)C1CC1
Product: O=C=CCCO
Barrier: 3.35 ± 0.09 eV

Reactant: O=C(O)C1CC1
Product: OC(O)=C1CC1
Barrier: 3.50 ± 0.01 eV

Reactant: O=C(O)C1CC1
Product: O.O=C=C1CC1
Barrier: 3.72 ± 0.01 eV

Reactant: O=C(O)C1CC1
Product: O.O=C1[C@@H]2C[C@H]12
Barrier: 3.92 ± 0.01 eV

---

Reactant: C#CCN(C)C.CNS[SiH2]O
Product: CNS[SiH](O)/C=C/CN(C)C
Barrier: 1.63 ± 0.03 eV

Reactant: C#CCN(C)C.CNS[SiH2]O
Product: CNS[SiH2]O/C=C/CN(C)C
Barrier: 2.59 ± 0.03 eV

---

Reactant: CCC(CO)C(=O)CN
Product: C=O.CC/C=C(\O)CN
Barrier: 1.78 ± 0.03 eV

Reactant: CCC(CO)C(=O)CN
Product: CC[C@H]1CO[C@]1(O)CN
Barrier: 2.18 ± 0.03 eV

Reactant: CCC(CO)C(=O)CN
Product: CC[C@H]1CO[C@@]1(O)CN
Barrier: 2.24 ± 0.03 eV

Reactant: CCC(CO)C(=O)CN
Product: C=C.NC/C(O)=C/CO
Barrier: 2.81 ± 0.03 eV

Reactant: CCC(CO)C(=O)CN
Product: CCC(CO)/C(O)=C\N
Barrier: 3.03 ± 0.03 eV

Reactant: CCC(CO)C(=O)CN
Product: CC/C(CO)=C(\O)CN
Barrier: 3.22 ± 0.03 eV

Reactant: CCC(CO)C(=O)CN
Product: CCC1COC1=O.CN
Barrier: 3.56 ± 0.03 eV

Reactant: CCC(CO)C(=O)CN
Product: CCC(C=O)COCN
Barrier: 3.97 ± 0.03 eV

Reactant: CCC(CO)C(=O)CN
Product: C=O.CCCC(=O)CN
Barrier: 4.03 ± 0.03 eV

---

Reactant: NC(O)(F)F
Product: F.NC(=O)F
Barrier: 1.39 ± 0.02 eV

Reactant: NC(O)(F)F
Product: N.O=C(F)F
Barrier: 1.74 ± 0.02 eV

Reactant: NC(O)(F)F
Product: F.N=C(O)F
Barrier: 2.15 ± 0.02 eV

Reactant: NC(O)(F)F
Product: N=C(F)F.O
Barrier: 2.89 ± 0.02 eV

Reactant: NC(O)(F)F
Product: OC(F)NF
Barrier: 5.25 ± 0.02 eV